Computed barriers and reaction energies (gas phase, electronic energies; products apart; closed-shell steps only; from a machine-learned potential, ±0.5 kcal/mol)

reactant: CC(ON)[O:1][CH2:2][SH:3]
product: CC(ON)[OH:1].[CH2:2]=[S:3]
bonds: broken O1-C2, S3-H4; formed O1-H4
reaction energy: 16.6 kcal/mol
barrier: 42.0 kcal/mol

reactant: N[O:3][CH:2](OCS)[CH3:1]
product: N[OH:3].SCO[CH:2]=[CH2:1]
bonds: broken C1-H4, C2-O3; formed O3-H4
reaction energy: 24.3 kcal/mol
barrier: 65.0 kcal/mol

reactant: C[CH:1]([O:2]N)[O:3][CH2:4]S
product: C[CH:1]=[O:3].N[O:2][CH2:4]S
bonds: broken C1-O2, O3-C4; formed O2-C4
reaction energy: 12.2 kcal/mol
barrier: 71.6 kcal/mol